Substituent effects on [R]c1ccco1 with N,N-dimethylvinylamine ([4+2] cycloaddition), computed (gas phase, electronic energies; relative to separate molecules; lowest routes found; ±0.9 kcal/mol)

R = difluoromethyl: C=CN(C)C.FC(F)c1ccco1 → CN(C)[C@@H]1C[C@@]2(C(F)F)C=C[C@@H]1O2

barrier, reaction energy (kcal/mol)
- acetyl  31.2  -4.8
- carboxy  29.6  -4.8
- silyl  32.4  -2.5
- difluoromethyl  28.6  -10.4
- propargyl  29.6  -8.6